Loss of acetylene, calculated barrier and reaction energy (electronic energies, gas phase; products apart, ions in contact; closed-shell steps only; from a machine-learned potential)

barrier, reaction energy in kcal/mol
- C#CC(NC)/C(C)=N/CC → C#C.CC/N=C(C)/C=N\C: 70.5 ± 0.7, 23.5 ± 0.7
- C#CCNC(=O)Nc1ccc(F)cc1 → C#C.C=NC(=O)Nc1ccc(F)cc1: 82.3 ± 1.0, 25.9 ± 1.0
- C=COC(=C)C(C)F → C#C.C=C(O)C(C)F: 84.9 ± 0.6, 30.3 ± 0.6
- C=CN(/C(F)=C/C)C(C)(C)C → C#C.CC/C(F)=N/C(C)(C)C: 65.7 ± 0.8, 24.4 ± 0.8
- C=CCC(=C=CC)OC → C#C.C=C(/C=C/C)OC: 64.2 ± 0.4, 21.5 ± 0.4
- C=CNC(=O)NCOC → C#C.COCNC(=N)O: 76.0 ± 0.6, 52.1 ± 0.6
- C#CC(O)(CN)C(=C)SC → C#C.C=C(SC)C(=O)CN: 82.7 ± 0.7, 11.3 ± 0.7
- C=CC(C=O)(OC)C(=C)C → C#C.COC(C=O)=C(C)C: 69.2 ± 0.4, 32.4 ± 0.4
- C=CNC(=O)Nc1ccc(F)cc1 → C#C.N=C(O)Nc1ccc(F)cc1: 76.5 ± 0.9, 50.7 ± 0.9
- C=CNC(N)=O → C#C.N=C(N)O: 75.0 ± 0.4, 51.0 ± 0.4
- C=CC#[N+]C(C)(C)C → C#C.C#[N+]C(C)(C)C: 89.1 ± 0.6, 47.2 ± 0.6
- C#CCNC(=O)NB(O)O → C#C.C=NC(=O)NB(O)O: 85.8 ± 0.7, 29.6 ± 0.7